Easiest reactions found, calculated (gas phase, electronic energies; reactants and products apart; ±0.03 eV)

product, barrier, reaction energy (eV)

COC#CCC(S)CSC
C=C=COC.CSCC=S	1.88	0.71
COC#C/C=C/CSC.S	3.09	0.86  (loss of hydrogen sulfide)
C=C(S)CC#COC.CS	3.37	0.98  (loss of methanethiol)
COC#CCC=S.CSC	4.72	1.09

CC1=C[SiH]1O.N=C(F)C=O
C=C1[C@@H]([C@H](O)C(=N)F)[Si@@H]1O	1.32	-0.47  (addition)
CC1=CC(C(=N)F)[OH+][Si-]1O	1.57	-1.28
C=C1[C@@H]([C@@](N)(F)C=O)[Si@@H]1O	1.64	-0.49  (addition)
CC1=C[Si@@H]1O[C@H](O)C(=N)F	1.70	-0.55  (addition)
CC1=C[SiH]1OC(=N)C=O.F	1.80	-0.28